Calculated reactions, lowest barriers found (gas phase, no zero-point energy; reactants and products apart; closed-shell steps only)

# C1=C2NCCC12
  [C]1C=CCCN1   barrier 44 ± 2 kJ/mol, energy change -114 ± 2 kJ/mol  (ring opening)
  C=C.N=C1C=C1   barrier 160 ± 2 kJ/mol, energy change 52 ± 2 kJ/mol  (retro-[4+2] cycloaddition)
  [CH-]1CC2CC2=[NH+]1   barrier 204 ± 2 kJ/mol, energy change 12 ± 2 kJ/mol  (hydrogen shift)
  C=C1C=CCN1   barrier 240 ± 2 kJ/mol, energy change -250 ± 2 kJ/mol

* * *

# CN=C=C(C)C(C)(C)OC
  C/N=C\C(C)=C(C)C.C=O   barrier 199 ± 3 kJ/mol, energy change 34 ± 3 kJ/mol  (loss of formaldehyde)
  C/N=C(C)/C(C)=C(\C)OC   barrier 315 ± 3 kJ/mol, energy change -27 ± 3 kJ/mol  ([1,3] shift of a group)

* * *

# CSNC1CC1
  CSCCC=N   barrier 236 ± 9 kJ/mol, energy change -86 ± 2 kJ/mol
  C=CCNSC   barrier 282 ± 2 kJ/mol, energy change -21 ± 2 kJ/mol

* * *

# C/C=C(\CO)NNCP
  CCC(=N)CO.N=CP   barrier 162 ± 3 kJ/mol, energy change -53 ± 3 kJ/mol
  C[C@@H]1PCNN[C@H]1CO   barrier 243 ± 9 kJ/mol, energy change -74 ± 3 kJ/mol
  C/C=C(/N)CO.N=CP   barrier 284 ± 3 kJ/mol, energy change -28 ± 3 kJ/mol

* * *

# C=C/C(Cl)=C(\N=C/C)[SiH2]C
  C[SiH2]C1=NC(C)CC=C1Cl   barrier 119 ± 3 kJ/mol, energy change -74 ± 3 kJ/mol  (ring closure (ring of 6))
  C=C=C(Cl)/C(=N\CC)[SiH2]C   barrier 190 ± 3 kJ/mol, energy change 92 ± 3 kJ/mol  ([1,5] hydrogen shift)
  C[SiH2]C1=N[C@@H](C)[C@@H]2C[C@]12Cl   barrier 210 ± 9 kJ/mol, energy change -40 ± 3 kJ/mol
  C/C=N\C1([SiH2]C)CC=C1Cl   barrier 214 ± 3 kJ/mol, energy change 53 ± 3 kJ/mol  (ring closure (ring of 4))
  C=CN1CCC(Cl)=C1[SiH2]C   barrier 267 ± 3 kJ/mol, energy change -32 ± 3 kJ/mol

* * *

# CC(=O)C1C=[NH+]C(C(C)C)=C1
  CC(=[OH+])C1C=NC(C(C)C)=C1   barrier 205 ± 3 kJ/mol, energy change 99 ± 3 kJ/mol  ([1,5] hydrogen shift)

* * *

# N[C@@H](C=O)[C@H]1NS1
  NC(C=O)/C=[NH+]\[S-]   barrier 119 ± 2 kJ/mol, energy change -10 ± 2 kJ/mol  (ring opening)
  NC(C=O)/C=[NH+]/[S-]   barrier 131 ± 2 kJ/mol, energy change 10 ± 2 kJ/mol  (ring opening)
  N=C(S)C(N)C=O   barrier 198 ± 9 kJ/mol, energy change -85 ± 2 kJ/mol
  C1=NS1.N/C=C/O   barrier 207 ± 2 kJ/mol, energy change 176 ± 2 kJ/mol
  NC(C=O)/C=N/S   barrier 245 ± 2 kJ/mol, energy change -22 ± 2 kJ/mol
  N[C@H]1NS[C@@H]1C=O   barrier 249 ± 2 kJ/mol, energy change -5 ± 2 kJ/mol
  NS/C=C(/N)C=O   barrier 255 ± 2 kJ/mol, energy change -58 ± 2 kJ/mol

* * *

# C#CN/C=C\C.CC1(F)OS1
  C=C/C=[NH+]\C(=C)[S-].CC(=O)F   barrier 142 ± 3 kJ/mol, energy change -199 ± 3 kJ/mol